Calculated relative energies of isomers, kcal/mol (electronic energies, gas phase; best shapes found; machine-learned potential)

isomer,energy
C/C=C(/C)C(C)=O,0.0
C=C/C(C)=C\CO,16.3 ± 0.3
C/C=C(/C)C1CO1,28.9 ± 0.3
C/C=C1/CC1CO,34.2 ± 0.3

isomer,energy
C=C=CC(C)(O)C(N)=O,0.0
C=C/C=C(/[O-])C(=[NH2+])OC,29.0 ± 0.6
C=C=C/C(O)=C(\N)OC,37.5 ± 0.6

isomer,energy
O=[PH2]N1CCCC1,0.0
PON1CCCC1,58.6 ± 0.5
[PH-]O[NH+]1CCCC1,95.4 ± 0.5

isomer,energy
CC(C)[C@]1(N)CN[C@H](C)N1C,0.0
CC(=N)N(C)C(C)(N)C(C)C,3.0 ± 0.8
CNC(C)NCC(=N)C(C)C,9.6 ± 0.8